Isomers by computed energy, kcal/mol (gas phase, electronic energies; best shapes found; machine-learned potential, ±0.6 kcal/mol)

| isomer | energy |
|---|---|
| C[C@@H]1C[C@H]2S[C@]21C | 0.0 |
| C=C1[C@H](C)C[C@H]1S | 4.2 |
| CC1CC=C1CS | 6.9 |

---

| isomer | energy |
|---|---|
| CC1(CF)CCN(O)C1 | 0.0 |
| CC(C)(CF)CCN=O | 16.2 |
| CCC(C)(CF)CN=O | 16.9 |